Computed reactions, easiest found (electronic energies, gas phase; products apart)

product, barrier, reaction energy (kcal/mol)

# B[C@@]1(C)C[C@@H](C)CO1
C[C@@H]1CB[C@@H](C)OC1	9.6 ± 0.6	-11.2 ± 0.6
C[BH2-]C1=[O+]CC(C)C1	12.9 ± 0.6	8.8 ± 0.6
B=C(C)CC(C)CO	82.9 ± 0.6	25.4 ± 0.6

# CCC(O)(Cl)/C(=C/S)SC
CCC(=O)/C(=C/S)SC.Cl	23.4 ± 0.7	6.0 ± 0.7
CCC(O)(Cl)/C(C[S-])=[S+]\C	50.0 ± 0.7	45.6 ± 2.1
C.CCC(O)(Cl)C(=S)C=S	60.7 ± 0.7	20.7 ± 0.7
CC[C@@](O)(Cl)[C@@H](C=S)SC	63.4 ± 0.7	2.7 ± 0.7
C=C.CS/C(CS)=C(\O)Cl	67.0 ± 0.7	30.1 ± 0.7
C=C.CS/C(CS)=C(/O)Cl	69.7 ± 0.7	33.7 ± 0.7
CC/C(Cl)=C(\C=S)SC.O	74.7 ± 0.7	18.4 ± 0.7